Computed reactions, easiest found (gas phase, electronic energies; relative to separate molecules; closed-shell steps only)

Reactions of N#C[C@H]1O[C@@H]2N[C@H]12

| product | reaction energy (kcal/mol) | barrier (kcal/mol) |
|---|---|---|
| N#C/C=C/NC=O | -59 ± 1 | 34 ± 1 |

---

Reactions of C#[N+][O-].C/N=C/[N+](=O)[O-]

| product | reaction energy (kcal/mol) | barrier (kcal/mol) |
|---|---|---|
| C/N=C/[N+]1([O-])OC=NO1 | 5 ± 1 | 21 ± 1 |

---

Reactions of Clc1ccc(C2C=COC=C2)cc1

| product | reaction energy (kcal/mol) | barrier (kcal/mol) |
|---|---|---|
| Cl[C@@]12C=C[C@]3(C=C1)[C@H]1[C@@H]2OC=C[C@H]13 | 78 ± 1 | 83 ± 1 |
| C=C/C(=C\C=O)c1ccc(Cl)cc1 | 4 ± 1 | 101 ± 1 |

---

Reactions of C=NCF.NO

| product | reaction energy (kcal/mol) | barrier (kcal/mol) |
|---|---|---|
| NOCNCF | -17 ± 1 | 41 ± 1 |
| NN(CO)CF | -38 ± 1 | 56 ± 2 |

---

Reactions of C#N.C=NC

| product | reaction energy (kcal/mol) | barrier (kcal/mol) |
|---|---|---|
| C=NCC=N | -9 ± 1 | 36 ± 1 |
| C=NCN=C | -2 ± 1 | 41 ± 1 |
| CN1C=NC1 | 3 ± 1 | 50 ± 2 |
| C=[N+]([CH2-])C=N | 25 ± 1 | 50 ± 1 |

---

Reactions of C=C=C(C)C(=C)/C=N\C

| product | reaction energy (kcal/mol) | barrier (kcal/mol) |
|---|---|---|
| C=C=C(C)/C(C)=C/N=C | -6 ± 1 | 36 ± 1 |

---

Reactions of C=C1SC=C1N.C=COC(=O)O

| product | reaction energy (kcal/mol) | barrier (kcal/mol) |
|---|---|---|
| C=COC(=O)OC1(N)CSC1=C | -20 ± 1 | 17 ± 1 |
| NC1=C2CC[C@H](OC(=O)O)[C@H]1S2 | -1 ± 1 | 34 ± 1 |
| NC1=C2C[C@H](OC(=O)O)C[C@@H]1S2 | -5 ± 1 | 36 ± 1 |
| C=COC(O)(O)C1SC(=C)C1=N | -8 ± 1 | 44 ± 1 |

---

Reactions of C=NCCC.C=P

| product | reaction energy (kcal/mol) | barrier (kcal/mol) |
|---|---|---|
| C=NCC(C)CP | -25 ± 1 | 61 ± 1 |
| C=PCNCCC | -20 ± 1 | 66 ± 1 |